Loss of acetaldehyde, calculated barrier and reaction energy (electronic energies, gas phase; products apart; closed-shell steps only; from a machine-learned potential)

barrier, reaction energy in kcal/mol
CC[C@@](C=S)(CON)[C@H](C)O → CC/C(=C\S)CON.CC=O: 31.5 ± 0.8, 14.1 ± 0.8
C=COC(CC)CN=S → CC/C=C/N=S.CC=O: 39.6 ± 2.1, -0.6 ± 2.1
CCCC#CC(C)O → C#CCCC.CC=O: 80.6 ± 0.3, 15.1 ± 0.3
C=N[C@@H](C)[C@@H](C)O → C=NCC.CC=O: 94.5 ± 0.5, 17.4 ± 0.5
C=CC(O)(OCC)B(C)C=O → C=CC(=[OH+])[BH-](C)C=O.CC=O: 29.5 ± 0.8, 10.3 ± 0.8
C=CO[C@@]1(Cl)C[C@@H]1CC → CC=O.CCC1C=C1Cl: 65.1 ± 0.7, 32.8 ± 0.6
CCOC(=O)C#CCN → CC=O.NCC=C=C=O: 55.2 ± 0.6, 26.3 ± 0.6
C=N[C@@H](C)[C@@H](C)O → C/C=N/C.CC=O: 48.5 ± 0.5, 13.3 ± 0.5
CCOC(=S)C(F)[SiH2]N → CC=O.N[SiH2]C(F)C=S: 74.2 ± 0.7, 22.1 ± 0.6
C=COC(CC)CN=S → C/C=C/CN=S.CC=O: 50.5 ± 2.1, 8.1 ± 2.1
CC(C)[C@@H](C)[C@@H](C)OC=O → CC(C)C(C)C=O.CC=O: 105.8 ± 0.4, 25.3 ± 0.4
CC[C@@](C=S)(CON)[C@H](C)O → CC=O.CCC(C=S)CON: 90.6 ± 0.8, 15.1 ± 0.8